Partners for Cl[SiH2]C1CC1: lowest computed barriers found (electronic energies, gas phase; relative to separate molecules; products apart, ions in contact; machine-learned potential, ±3 kJ/mol)

- methylamine → C[NH2+][SiH2]C1CC1.[Cl-] (barrier 42 kJ/mol, reaction energy +19 kJ/mol)
- hydroxyborane → [BH3-][OH+][SiH](Cl)C1CC1 (barrier 71 kJ/mol, reaction energy -23 kJ/mol)
- 1,3-butadiene → C/C=C\C[SiH](Cl)C1CC1 (barrier 130 kJ/mol, reaction energy -136 kJ/mol)
- isoprene → C/C=C(/C)C[SiH](Cl)C1CC1 (barrier 130 kJ/mol, reaction energy -138 kJ/mol)
- methylborane → CBC(CC)[SiH2]Cl (barrier 130 kJ/mol, reaction energy -179 kJ/mol)
- pyrrole → Cl[Si@@H](C1CC1)[C@H]1C=CCN1 (barrier 151 kJ/mol, reaction energy -4 kJ/mol)
- imidazole → Cl[Si@@H](C1CC1)[C@H]1C=NCN1 (barrier 152 kJ/mol, reaction energy -5 kJ/mol)
- pyridine → Cl[Si@@H](C1CC1)[C@H]1C=CCN=C1 (barrier 169 kJ/mol, reaction energy -6 kJ/mol)
- methanethiol → CS[SiH](Cl)C1CC1.[H][H] (barrier 174 kJ/mol, reaction energy -53 kJ/mol)
- 1-methoxybutadiene → COC/C=C/C[SiH](Cl)C1CC1 (barrier 216 kJ/mol, reaction energy -110 kJ/mol)